Reactions found by calculation (electronic energies, gas phase; machine-learned potential)

CCC(=O)C(C(SC)=[CH2:1])=[CH2:2] → CCC(=O)C1=C(SC)[CH2:1][CH2:2]1 (ring closure (ring of 4)): formed C1–C2; reaction energy +0.03 ± 0.03 eV, barrier 1.77 ± 0.03 eV

C=C(SC)[C:1](C(=O)[CH2:3]C)=[CH2:2] → C=C(SC)[C@@:1]1([CH3:2])C(=O)[C@@H:3]1C (rearrangement): broken C3–H4; formed C1–C3, C2–H4; reaction energy +0.94 ± 0.03 eV, barrier 2.87 ± 0.09 eV

C=C(SC)C(=C)C(=[O:1])[CH2:2]C → C=C(SC)C(=C)/C([OH:1])=[CH:2]\C ([1,3] hydrogen shift): broken C2–H3; formed O1–H3; reaction energy +0.50 ± 0.03 eV, barrier 3.06 ± 0.03 eV

C=C(C(=O)[CH2:3]C)[C:2](SC)=[CH2:1] → C=C1C(=O)[C@@H:3](C)[CH2:1][C@H:2]1SC (rearrangement): broken C3–H4; formed C1–C3, C2–H4; reaction energy -0.73 ± 0.03 eV, barrier 3.12 ± 0.09 eV